Easiest reactions found, calculated (electronic energies, gas phase; reactants and products apart; closed-shell steps only)

From O=C1CCOCN1O

| product | barrier (eV) | reaction energy (eV) | kind |
|---|---|---|---|
| O/N=C1/CCOCO1 | 3.00 ± 0.03 | 0.55 ± 0.02 | [1,3] shift of a group |
| C=CC(=O)N(O)CO | 3.08 ± 0.02 | 0.38 ± 0.02 |  |
| OC1=CCOCN1O | 3.08 ± 0.03 | 0.93 ± 0.02 | [1,3] hydrogen shift |
| O.O=C1CCOC=N1 | 3.14 ± 0.03 | -1.12 ± 0.02 | loss of water |
| O=CCCO/C=N/O | 3.22 ± 0.02 | 0.79 ± 0.02 |  |
| CC1OCN(O)C1=O | 4.25 ± 0.02 | 0.11 ± 0.02 |  |


From CC1ON2CB2CC1=S

| product | barrier (eV) | reaction energy (eV) | kind |
|---|---|---|---|
| CC1C(=S)C[B-]23CN2[O+]13 | 0.10 ± 0.03 | -0.33 ± 0.03 | ring closure (ring of 3) |
| CC1O[N+]2=C[BH-]2CC1=S | 1.75 ± 0.03 | 0.52 ± 0.03 | [1,2] hydrogen shift |


From O=CC(=C=S)C1CN1

| product | barrier (eV) | reaction energy (eV) | kind |
|---|---|---|---|
| N=C/C=C(/C=O)C=S | 2.15 ± 0.09 | -0.63 ± 0.02 |  |
| O=C/C(C=S)=C1/CN1 | 2.68 ± 0.02 | 0.18 ± 0.02 | [1,3] hydrogen shift |
| C/N=C/C(=C=S)C=O | 2.89 ± 0.02 | -0.60 ± 0.02 |  |
| N=CCC(=C=S)C=O | 3.03 ± 0.09 | -0.73 ± 0.02 |  |
| C=NCC(=C=S)C=O | 3.19 ± 0.02 | -0.35 ± 0.02 |  |
| O[C@@H]1C(=C=S)[C@@H]2CN12 | 3.83 ± 0.02 | 0.96 ± 0.02 |  |
| C1=CN1.OC=C=C=S | 3.85 ± 0.03 | 3.59 ± 0.02 |  |


From C=C(C)[C@@H](C)C[C@@H](N)S

| product | barrier (eV) | reaction energy (eV) | kind |
|---|---|---|---|
| C=C(C)[C@@H](C)C[C@@H]([NH3+])[S-] | 1.50 ± 0.03 | 0.92 ± 0.03 | [1,3] hydrogen shift |
| C=C(C)C(C)C.NC=S | 3.35 ± 0.03 | 0.32 ± 0.03 |  |


From N[C@@]1(N=O)CC[C@H](F)O1

| product | barrier (eV) | reaction energy (eV) | kind |
|---|---|---|---|
| N=C1CCC(F)O1.N=O | 1.93 ± 0.03 | 0.78 ± 0.09 |  |
| N/C(CCC=O)=[N+](\[O-])F | 2.39 ± 0.03 | 1.49 ± 0.03 |  |
| N=C(CCC(O)F)N=O | 2.45 ± 0.09 | 0.43 ± 0.03 |  |
| C=CC(F)O/C(N)=N\O | 2.50 ± 0.03 | 0.24 ± 0.03 |  |
| N[C@]1([O-])CC[C@H](F)[N+]1=O | 2.92 ± 0.03 | 1.17 ± 0.03 | [1,3] shift of a group |
| N/C(=C/CC(O)F)N=O | 3.18 ± 0.03 | 0.36 ± 0.03 |  |
| CCC(F)OC(=N)N=O | 4.61 ± 0.03 | 0.61 ± 0.03 |  |


From CC(=O)NC(C)(C)NN

| product | barrier (eV) | reaction energy (eV) | kind |
|---|---|---|---|
| C/C([O-])=N/C(C)(C)[NH2+]N | 1.88 ± 0.03 | 1.37 ± 0.03 | [1,3] hydrogen shift |
| C/C(O)=N\C(C)(C)NN | 1.95 ± 0.03 | 0.64 ± 0.03 | [1,3] hydrogen shift |
| CC(=O)[NH2+]C(C)(C)[N-]N | 3.46 ± 0.03 | 3.44 ± 0.03 | [1,3] hydrogen shift |
| C.CC(C)(N=C=O)NN | 3.76 ± 0.03 | 0.55 ± 0.03 | loss of methane |


From C=C/N=C1/CN1.CC1=C(O)NO1

| product | barrier (eV) | reaction energy (eV) | kind |
|---|---|---|---|
| C[C@@H](/N=C1/CN1)[C@@]1(C)ONC1=O | 0.53 ± 0.04 | -2.43 ± 0.04 | addition |
| CC1(CC/N=C2/CN2)ONC1=O | 0.81 ± 0.04 | -2.36 ± 0.04 | addition |
| C=CN(C1=CN1)[C@@]1(C)ON[C@@H]1O | 2.13 ± 0.04 | 0.08 ± 0.04 | addition |


From CC1(C=O)C=N1.N=C=C=CN=N

| product | barrier (eV) | reaction energy (eV) | kind |
|---|---|---|---|
| CC1(C(=O)C(=C=N)/C=N\N)C=N1 | 1.53 ± 0.10 | -2.19 ± 0.04 | addition |